Loss of methanol, calculated barrier (gas phase, electronic energies; closed-shell steps only; from a machine-learned potential)

barrier in kcal/mol
COC(=O)CSC(=O)CB(O)O>>CO.O=C1CSC(=O)C1B(O)O  70.7 ± 0.8
C=CCC/C=C(/O)OC>>C=CCCC=C=O.CO  43.7 ± 0.4
COC1(O)CCCO1>>CO.O=C1CCCO1  39.5 ± 0.3
COC1(N)[NH2+][B-]1(C)C(=N)O>>CO.C[B-]1(C(=N)O)[NH2+]C1=N  67.7 ± 0.7
COC(=O)C(=N)CN>>CO.N=C1CNC1=O  66.3 ± 0.6
C#CCC(=O)SCCOC>>C#CCC(=O)SC=C.CO  66.4 ± 0.7